Calculated start, saddle point and product (electronic energies, gas phase; from a machine-learned potential, ±2 kJ/mol)

C=C(SC)C([SiH3])=S → CS/C(C)=C1/[SiH2]S1

15
reactant, positions in Å
C 0.818 -1.663 -0.586
C 0.651 -0.553 0.161
S 2.104 0.308 0.684
C 1.771 1.995 0.139
C -0.691 -0.167 0.630
Si -2.275 -0.788 -0.202
S -0.938 0.908 1.836
H -0.015 -2.302 -0.838
H 1.803 -1.959 -0.914
H 1.464 2.005 -0.904
H 2.719 2.522 0.232
H 1.025 2.474 0.764
H -3.362 -0.728 0.781
H -2.547 0.113 -1.339
H -2.158 -2.164 -0.725

15
transition state, 172 kJ/mol above the reactant
C 0.290 -1.827 -0.527
C 0.438 -0.632 0.249
S 2.015 0.100 0.261
C 1.682 1.872 0.198
C -0.729 -0.068 0.807
Si -2.121 -0.506 -0.327
S -1.033 0.989 2.045
H -0.014 -2.735 -0.018
H 1.011 -1.995 -1.324
H 1.129 2.120 -0.705
H 2.663 2.341 0.166
H 1.143 2.206 1.079
H -3.468 -0.691 0.250
H -2.166 0.355 -1.528
H -1.080 -1.698 -0.933

15
product, -76 kJ/mol relative to the reactant
C 0.447 -1.886 -0.862
C 0.354 -0.610 -0.072
S 1.914 -0.109 0.561
C 1.780 1.681 0.715
C -0.820 -0.000 0.110
Si -2.601 0.096 -0.105
S -1.427 1.412 1.058
H 0.951 -2.659 -0.280
H 1.026 -1.734 -1.773
H 1.367 2.104 -0.195
H 2.802 2.033 0.846
H 1.185 1.979 1.572
H -3.491 -0.842 0.591
H -3.183 0.611 -1.351
H -0.546 -2.244 -1.123

Changing bonds at start, saddle and product (Å; atoms numbered as listed): Si6–H15 1.48, 1.69, 3.28; C1–H15 3.02, 1.44, 1.09; Si6–S7 2.97, 3.01, 2.11